Easiest reactions found, calculated (electronic energies, gas phase; products apart)

Start: C=CC(=O)C1(O)OC1=N
- C=CC(=O)C(=O)C(=N)O: barrier 23.5 ± 0.6 kcal/mol   reaction energy -23.0 ± 0.6 kcal/mol
- C=CC(=O)C(=O)C(N)=O: barrier 30.3 ± 0.6 kcal/mol   reaction energy -36.0 ± 0.6 kcal/mol
- C=CC(=O)C(=O)O.[C-]#[NH+]: barrier 30.6 ± 0.6 kcal/mol   reaction energy -9.1 ± 0.6 kcal/mol
- N=C1OCC=C(O)C1=O: barrier 35.2 ± 0.6 kcal/mol   reaction energy -30.2 ± 0.7 kcal/mol
- C=Cc1oc(=N)oc1O: barrier 50.5 ± 2.1 kcal/mol   reaction energy -18.2 ± 0.6 kcal/mol
- N=C1OC12OCCC2=O: barrier 76.2 ± 0.6 kcal/mol   reaction energy -3.3 ± 0.6 kcal/mol

Start: CC1PN(N)CCC1=S
- C[C@H]1P=[N+](N)CC[C@H]1[S-]: barrier 42.6 ± 2.1 kcal/mol   reaction energy 33.6 ± 2.1 kcal/mol
- CC1P=NCCC1=S.N: barrier 47.6 ± 0.6 kcal/mol   reaction energy -8.5 ± 0.6 kcal/mol
- CC1[P-]N([NH3+])CCC1=S: barrier 55.0 ± 0.6 kcal/mol   reaction energy 48.0 ± 0.7 kcal/mol
- CC1=C(S)CCN(N)P1: barrier 68.5 ± 0.6 kcal/mol   reaction energy 1.3 ± 0.6 kcal/mol
- CC1PN=CCC1=S.N: barrier 74.7 ± 0.6 kcal/mol   reaction energy -11.6 ± 0.6 kcal/mol

Start: C=C(CC)/C(O)=C/F
- CCC1=C(O)C(F)C1: barrier 38.6 ± 0.6 kcal/mol   reaction energy 4.7 ± 0.6 kcal/mol
- C=C1[C@H](C)[C@@]1(O)CF: barrier 70.1 ± 2.1 kcal/mol   reaction energy 22.5 ± 0.6 kcal/mol
- CC1(/C(O)=C/F)CC1: barrier 77.5 ± 2.1 kcal/mol   reaction energy 7.7 ± 0.6 kcal/mol

Start: N=CCC(N)=C=C1CCC1
- C=CNC1(C#CN)CCC1: barrier 42.3 ± 0.7 kcal/mol   reaction energy 11.2 ± 0.7 kcal/mol
- N=CCC(=N)C=C1CCC1: barrier 53.8 ± 0.7 kcal/mol   reaction energy -16.2 ± 0.7 kcal/mol
- CCCC#CC(=N)CC=N: barrier 64.5 ± 0.7 kcal/mol   reaction energy -9.6 ± 0.7 kcal/mol

Start: C=NC(C)(C)SCP
- CN=C(C)C.PC=S: barrier 40.2 ± 0.6 kcal/mol   reaction energy 20.6 ± 0.6 kcal/mol
- C=C(C)SCP.C=N: barrier 71.7 ± 0.6 kcal/mol   reaction energy 23.0 ± 0.6 kcal/mol

Start: CC12CCC(=COC1)C2=O
- C=C(C)CCC(=C=O)C=O: barrier 29.8 ± 0.4 kcal/mol   reaction energy -22.4 ± 0.4 kcal/mol
- C[C@]12COC[C@@]3(C[C@H]31)C2=O: barrier 68.2 ± 2.0 kcal/mol   reaction energy 17.3 ± 0.4 kcal/mol
- CC1(C=O)CC=C=COC1: barrier 82.8 ± 0.7 kcal/mol   reaction energy 14.5 ± 0.4 kcal/mol